[R]NC(C(=O)O)C(F)F (loss of carbon dioxide): computed barriers against R (electronic energies, gas phase; products apart; closed-shell steps only; lowest routes found; ±0.7 kcal/mol)

R = trimethylsilyl: C[Si](C)(C)NC(C(=O)O)C(F)F → C[Si](C)(C)NCC(F)F.O=C=O

R,barrier relative to R = H / kcal/mol,reaction energy / kcal/mol
2-hydroxyethyl,-2.1,-5.7
H,0.0,-7.1
allyl,2.9,-8.5
silyl,3.6,-7.8
trimethylsilyl,4.7,-6.4
methyl,6.0,-7.1
(R = H: 72.9 kcal/mol)